Isomers, calculated energies in kcal/mol (electronic energies, gas phase; best shapes found)

| isomer | energy |
|---|---|
| CCC(F)OC(C)=O | 0.0 |
| CC(=O)OC(C)CF | 5.7 ± 0.6 |
| C[C@H]1CO[C@@](C)(F)O1 | 8.1 ± 0.6 |
| C=C(O)OC(C)CF | 32.8 ± 0.6 |

| isomer | energy |
|---|---|
| CC(=O)OC1CCNC(=O)C1 | 0.0 |
| CC(=O)OC/C=C\CC(N)=O | 13.2 ± 0.8 |
| CC(=O)OC/C=C/CC(N)=O | 13.8 ± 0.8 |
| CC(=O)O[C@H]1CC(=N)O[C@@H]1C | 15.1 ± 0.8 |
| C=CC(CC(N)=O)OC(C)=O | 15.2 ± 0.8 |
| CC(=O)OC1CCOC(=N)C1 | 19.1 ± 0.8 |
| C=CC(CC(=N)O)OC(C)=O | 27.2 ± 0.8 |
| C=CC(/C=C(\N)O)OC(C)=O | 34.5 ± 0.8 |
| C=CC(CC(N)=O)OC(=C)O | 42.0 ± 0.8 |

| isomer | energy |
|---|---|
| CC(=O)OC(C)Br | 0.0 |
| CC(=O)OCCBr | 2.2 ± 0.5 |
| C=C(O)OC(C)Br | 25.7 ± 0.5 |

| isomer | energy |
|---|---|
| ClC(Cl)C1=NCCO1 | 0.0 |
| ClC1=NCCOC1Cl | 5.7 ± 0.6 |
| C=C/N=C(/Cl)C(O)Cl | 13.5 ± 0.6 |
| C/C=N\C(Cl)(Cl)C=O | 13.7 ± 0.6 |

| isomer | energy |
|---|---|
| CC1=C[C@@H](OCN)C[C@@H](C)N1 | 0.0 |
| CC1=C[C@H](C[C@@H](C)N)OCN1 | 3.8 ± 0.8 |
| CC#C[C@H](C[C@@H](C)N)OCN | 33.6 ± 0.8 |

| isomer | energy |
|---|---|
| C/C=C/C(C)OC(C)=O | 0.0 |
| C/C=C/CCOC(C)=O | 2.5 ± 0.4 |
| CC(=O)OC(C)C1CC1 | 6.6 ± 0.4 |